[1,3] hydrogen shift, calculated (gas phase, no zero-point energy; closed-shell steps only; from a machine-learned potential)

(barrier, reaction energy; kcal/mol)
- C[BH2-]N(C#[NH+])COC(C)=O → CBN(C=N)COC(C)=O: 14.0 ± 0.7, -44.0 ± 0.7
- CC/N=C(/O)N(C)CC → CCNC(=O)N(C)CC: 26.8 ± 0.6, -21.0 ± 0.6
- C[C@]1(O)CC(O)=N[C@@H](O)C1 → C[C@]1(O)CC(=O)N[C@@H](O)C1: 38.1 ± 0.7, -10.7 ± 0.7
- CC(O)=C=C(C)C#N → CC(=O)/C=C(/C)C#N: 40.5 ± 0.6, -24.6 ± 0.6
- C/C(=C/S)C(C)CC(O)=S → C/C(=C/S)C(C)/C=C(\O)S: 60.4 ± 0.7, +14.9 ± 0.7
- ONC1=CCNC1 → O/N=C1/CCNC1: 62.2 ± 0.5, -14.7 ± 0.5
- C=C(CN=C=O)NCC → CC/N=C(/C)CN=C=O: 65.2 ± 0.6, -0.3 ± 0.6
- C/C=C/N=C(/C)C(C)O → C=C(N/C=C/C)C(C)O: 65.9 ± 0.6, +2.2 ± 0.6
- CCC(=O)OC(=N)C(C)Cl → CCC(=O)O/C(N)=C(/C)Cl: 67.8 ± 0.7, +7.2 ± 0.7
- C/C(O)=[NH+]/C1=CCCC1 → CC(=[OH+])N=C1CCCC1: 70.8 ± 0.7, +5.3 ± 0.6
- CC(NN)C(=O)CC=S → C/C(NN)=C(\O)CC=S: 71.6 ± 0.6, +10.8 ± 0.6
- C=C(CN=C=O)NCC → C=C(/C=N\[C-]=O)[NH2+]CC: 74.3 ± 0.6, +54.9 ± 0.6
- C1O/C(=C2\CP2)S1 → C1OC(C2=PC2)S1: 76.5 ± 2.1, +7.0 ± 0.5
- O=C(F)[C@H]1PC=C[C@H](F)[C@H]1Cl → O=C(F)[C@H]1P=CC[C@H](F)[C@H]1Cl: 79.2 ± 2.2, -1.7 ± 0.8
- CCOCOC(=O)CCN → CCOCO/C(O)=C/CN: 79.5 ± 0.7, +22.6 ± 0.7